Isomers by computed energy, kcal/mol (electronic energies, gas phase; best shapes found; machine-learned potential, ±0.4 kcal/mol)

isomer,energy
CCC1(C)CSC(NC)=N1,0.0
CCC1(C)CS/C(=N\C)N1,3.0
CCC(CC)=NC(=S)NC,8.1
CCC(C)(CS)N=C=NC,23.6

---

isomer,energy
CCCCOC(=O)COC,0.0
COCC1(O)CCCCO1,1.1
COCC(=O)CCCCO,11.8
COCC(O)CCCC=O,12.6
C=CCCC(O)(O)COC,16.2
CCCCO/C(O)=C/OC,26.9